Lowest calculated barriers found (gas phase, no zero-point energy; machine-learned potential, ±0.03 eV)

reaction, reaction energy, barrier (eV)
C=C=CC1=[BH-]COC1=[SH+]>>C=C/C=C1/BCOC1=S,-0.59,0.76
C=C=CC1=[BH-]COC1=[SH+]>>CC1=CC12BCOC2=S,0.66,1.67
C=C=CC1=[BH-]COC1=[SH+]>>C=C=C/C(=[BH-]/CO)C#[S+],0.91,1.88
C=C=CC1=[BH-]COC1=[SH+]>>C=C1C=C2BCOC12S,1.11,2.16
C=C=CC1=[BH-]COC1=[SH+]>>C=C=CC1BCOC1=S,0.32,2.43